Computed reactions, easiest found (electronic energies, gas phase; relative to the pair in contact; products in contact; ±0.6 kcal/mol)

reaction, barrier, reaction energy (kcal/mol)
BrCC1CC1.C=[NH2+] -> [CH2+]CC(CN)CBr | 16.8 | 9.1
BrCc1ccncc1.[F-] -> FCc1ccncc1.[Br-] | 0.7 | -33.8
BrCc1ccncc1.[F-] -> FC1C=C(CBr)C=C[N-]1 | 12.6 | 11.5
BrCc1ccncc1.[F-] -> C=C1C=CN(F)C=C1.[Br-] | 43.2 | 41.5
BrCc1ccncc1.[F-] -> Fc1ccncc1.[CH2-]Br | 53.8 | 53.0
BrCBr.O=N[O-] -> O=NOCBr.[Br-] | 15.1 | -16.9
BrCBr.O=N[O-] -> O=[N+]([O-])CBr.[Br-] | 15.5 | -16.8